Lowest calculated barriers found (electronic energies, gas phase; relative to separate molecules; machine-learned potential)

Start: NCc1ccco1.Oc1ccccc1

| product | barrier (kJ/mol) | reaction energy (kJ/mol) |
|---|---|---|
| NCC1=C[C@@H]([C@H]2C=CC=CC2=O)CO1 | 158 ± 4 | +46 ± 4 |
| NC[C@@]1([C@H]2C=CC=CC2=O)CC=CO1 | 167 ± 4 | +43 ± 4 |
| NC[C@@]1([C@@H]2C=CC=CC2=O)CC=CO1 | 168 ± 4 | +43 ± 4 |
| NC[C@@H]1OC=C[C@H]1Oc1ccccc1 | 226 ± 4 | +9 ± 4 |
| OC1(NCc2ccco2)C=CCC=C1 | 233 ± 4 | +67 ± 4 |


Start: C#CCCN.Oc1ccccc1

| product | barrier (kJ/mol) | reaction energy (kJ/mol) |
|---|---|---|
| NCCC1=C[C@@H]2C=C[C@H]1C(O)=C2 | 184 ± 4 | -14 ± 4 |
| NCC=C=CC1C=CC(O)=CC1 | 221 ± 4 | +43 ± 4 |


Start: C=P.CC(=O)CN

| product | barrier (kJ/mol) | reaction energy (kJ/mol) |
|---|---|---|
| CPO/C(C)=C/N | 105 ± 2 | -97 ± 2 |
| C=C(CN)OPC | 108 ± 2 | -87 ± 2 |
| CPNCC(C)=O | 109 ± 2 | -137 ± 2 |
| CC1(CN)CPO1 | 153 ± 2 | -108 ± 2 |
| C=C(CN)OCP | 158 ± 2 | -5 ± 2 |
| C=PC(C)(O)CN | 163 ± 2 | -52 ± 2 |


Start: C=P.NCOc1ccccc1

| product | barrier (kJ/mol) | reaction energy (kJ/mol) |
|---|---|---|
| NCO[C@]12C=C[C@H](C=C1)CP2 | 99 ± 3 | -6 ± 3 |
| CPNCOc1ccccc1 | 145 ± 3 | -134 ± 3 |
| NCCPOc1ccccc1 | 171 ± 3 | -154 ± 3 |
| C=P[C@H]1C=C[C@H](OCN)C=C1 | 206 ± 4 | +49 ± 3 |
| C=PC1C=CC=C(OCN)C1 | 221 ± 9 | +17 ± 3 |


Start: C=P.NCCO

| product | barrier (kJ/mol) | reaction energy (kJ/mol) |
|---|---|---|
| CPOCCN | 116 ± 2 | -142 ± 2 |
| CPNCCO | 116 ± 2 | -128 ± 2 |
| NCCCPO | 239 ± 9 | -176 ± 2 |
| NPCCCO | 271 ± 2 | -150 ± 2 |
| CPC(N)CO | 291 ± 2 | -113 ± 2 |


Start: C=P.NCc1ccco1

| product | barrier (kJ/mol) | reaction energy (kJ/mol) |
|---|---|---|
| NC[C@@]12C=C[C@@H](O1)PC2 | 38 ± 3 | -88 ± 3 |
| CPC1C=CO/C1=C/N | 95 ± 3 | -63 ± 3 |
| CPNCc1ccco1 | 109 ± 3 | -137 ± 3 |
| N/C=C1\OC=CC1CP | 128 ± 3 | -50 ± 3 |
| C=PC1(CN)CC=CO1 | 142 ± 3 | -34 ± 3 |